Isomers by computed energy, kcal/mol (electronic energies, gas phase; best shapes found; ±0.4 kcal/mol)

CC[C@@H]1CC=C[C@H]1CC < C/C=C/C(=C/CC)CC < C=CC/C(=C/CC)CC < C/C=C/[C@@]1(CC)C[C@H]1C
0.0, 11.6, 17.6, 20.3